Calculated reactions, lowest barriers found (gas phase, no zero-point energy; relative to separate molecules; products apart, ions in contact; closed-shell steps only; machine-learned potential)

Reactions of N=C(CO)C1CC1
→ C=CCC(=N)CO: barrier 269 ± 9 kJ/mol, ΔE = -21 ± 2 kJ/mol
→ C1CC1.N=C=CO: barrier 407 ± 2 kJ/mol, ΔE = 187 ± 2 kJ/mol
→ CO.N#CC1CC1: barrier 413 ± 9 kJ/mol, ΔE = 49 ± 2 kJ/mol  (loss of methanol)
→ C1CC1.N#CCO: barrier 418 ± 2 kJ/mol, ΔE = 65 ± 2 kJ/mol
→ C=O.N=CC1CC1: barrier 435 ± 2 kJ/mol, ΔE = 103 ± 2 kJ/mol  (loss of formaldehyde)

Reactions of C=CCC(=N)C1CC1
→ C=CC.N#CC1CC1: barrier 184 ± 2 kJ/mol, ΔE = 30 ± 2 kJ/mol  (loss of propene)
→ C#C.C=C(N)C1CC1: barrier 306 ± 2 kJ/mol, ΔE = 179 ± 2 kJ/mol  (loss of acetylene)
→ C1CNC(=C2CC2)C1: barrier 322 ± 9 kJ/mol, ΔE = 15 ± 2 kJ/mol
→ N=C1C[C@H]2CC[C@@H]1C2: barrier 334 ± 9 kJ/mol, ΔE = -144 ± 2 kJ/mol
→ CC1CC(C2CC2)=N1: barrier 365 ± 2 kJ/mol, ΔE = 22 ± 2 kJ/mol
→ C1CN=C(C2CC2)C1: barrier 367 ± 2 kJ/mol, ΔE = -65 ± 2 kJ/mol
→ C1CC1.C=CCC#N: barrier 416 ± 2 kJ/mol, ΔE = 41 ± 2 kJ/mol

Reactions of Br.COc1ccc(CC=N)cc1
→ COc1ccc(CC=[NH2+])cc1.[Br-]: barrier -28 ± 4 kJ/mol, ΔE = -34 ± 4 kJ/mol  (hydrogen transfer between molecules)
→ CO[C@@]1(Br)C=C[C@@H](CC=N)C=C1: barrier 123 ± 4 kJ/mol, ΔE = 65 ± 4 kJ/mol  (addition)
→ COC1=CC=C(CC=N)C(Br)C1: barrier 143 ± 4 kJ/mol, ΔE = 31 ± 4 kJ/mol  (addition)
→ COC1=C[C@H](Br)[C@@H](CC=N)C=C1: barrier 147 ± 4 kJ/mol, ΔE = 43 ± 4 kJ/mol  (addition)
→ CO[C@@H]1C=C[C@](Br)(CC=N)C=C1: barrier 174 ± 4 kJ/mol, ΔE = 79 ± 4 kJ/mol  (addition)
→ COC1=CC=C(CC=N)CC1Br: barrier 182 ± 4 kJ/mol, ΔE = 38 ± 4 kJ/mol  (addition)